Calculated reactions, lowest barriers found (gas phase, no zero-point energy; products apart, ions in contact; closed-shell steps only; from a machine-learned potential)

reaction, barrier, reaction energy (kJ/mol)
ClC1=C=NC=CC1Cl >> ClC1=C=[N+]=CC=C1.[Cl-]  71 ± 9  69 ± 9
ClC1=C=NC=CC1Cl >> ClC#C/N=C\C=C\Cl  129 ± 2  -3 ± 2
ClC1=C=NC=CC1Cl >> N#C[C@@]1(Cl)C=C[C@H]1Cl  162 ± 9  -133 ± 2
ClC1=C=NC=CC1Cl >> ClC1=C(Cl)CC=N[C]1  197 ± 2  36 ± 2
ClC1=C=NC=CC1Cl >> Cl[C@@H]1C#CN=C[C@H]1Cl  262 ± 2  101 ± 2
CN1CCC(C)(Cl)S1 >> C=C1CCN(C)S1.Cl  139 ± 2  79 ± 2
CN1CCC(C)(Cl)S1 >> C=NCCC(C)(S)Cl  263 ± 9  18 ± 2
CN1CCC(C)(Cl)S1 >> CC1=CCN(C)[SH+]1.[Cl-]  328 ± 2  167 ± 3
CC/C(S)=C/OC(=O)CO >> CCC1=COC(O)(CO)S1  158 ± 3  15 ± 3
CC/C(S)=C/OC(=O)CO >> CCC(=S)[C@@H]1O[C@@]1(O)CO  179 ± 3  97 ± 3
CC/C(S)=C/OC(=O)CO >> CCC(=S)C=O.O=CCO  256 ± 3  115 ± 3
CC/C(S)=C/OC(=O)CO >> CCC(S)C=O.O=C=CO  322 ± 3  185 ± 3
C=CC(=O)C[O+](C)[B-](F)(F)F >> C=CC(=O)CF.COB(F)F  269 ± 3  124 ± 3
C=CC(=O)C[O+](C)[B-](F)(F)F >> C=CC(=O)COB(F)F.CF  279 ± 3  87 ± 3
FC1BCOC1 >> C=COCBF  63 ± 2  -150 ± 2
FC1BCOC1 >> B1CO1.C=CF  139 ± 2  34 ± 2
FC1BCOC1 >> B=C(F)COC  208 ± 2  191 ± 2
FC1BCOC1 >> B=COCCF  214 ± 2  176 ± 2
FC1BCOC1 >> FC1=[BH-]C[OH+]C1  224 ± 2  190 ± 2
CC(=S)[Si](N)(N)C(Cl)C=O >> C=C1S[C@@H](O)[C@H](Cl)[Si]1(N)N  141 ± 3  -34 ± 3
CC(=S)[Si](N)(N)C(Cl)C=O >> C=C1SOCC(Cl)[Si]1(N)N  226 ± 3  43 ± 3
CC(=S)[Si](N)(N)C(Cl)C=O >> C=C(S)[Si](N)(N)C(Cl)C=O  243 ± 3  5 ± 3
CC(=S)[Si](N)(N)C(Cl)C=O >> N[Si]1(N)C(=S)C[C@@H](O)[C@@H]1Cl  332 ± 3  -21 ± 3
C#CC1(ON)C=C=NC1=C >> C#CC1=CC#[N+]C1=C.N[O-]  63 ± 9  -46 ± 9
C#CC1(ON)C=C=NC1=C >> C#C/C(=C\C#[N+][C-]=C)ON  97 ± 9  -40 ± 9
C#CC1(ON)C=C=NC1=C >> C#C/N=C1/CC1(C#C)ON  100 ± 9  -30 ± 9
C#CC1(ON)C=C=NC1=C >> C#CC1(O[NH-])CC#[N+]C1=C  103 ± 9  -27 ± 9
C#CC1(ON)C=C=NC1=C >> C#CC1(O[NH-])C=C=[N+]=C1C  140 ± 9  13 ± 9
COC(O)N=S >> C=O.O/C=N\S  114 ± 9  -34 ± 9
COC(O)N=S >> CO/C(O)=[NH+]/[S-]  126 ± 9  -114 ± 9
COC(O)N=S >> COS/N=C\O  196 ± 9  -79 ± 9
COC(O)N=S >> CO/C=N\SO  238 ± 9  -58 ± 9